Computed reactions, easiest found (gas phase, no zero-point energy; reactants and products apart; closed-shell steps only; from a machine-learned potential)

CC#CN(C)N.O=C=NC1=CC1
* C=C=C(N(C)N)C1(N=C=O)CC1, ΔE -55.7 ± 0.8 kcal/mol, activation energy 21.0 ± 0.8 kcal/mol  (addition)
* C=C=C(N(C)N)N(C=O)C1=CC1, ΔE -12.9 ± 0.9 kcal/mol, activation energy 54.0 ± 0.9 kcal/mol  (addition)
C=C(F)C1=NN1.N#CNOCO
* C=C(F)C1(N=C=NOCO)NN1, ΔE -22.2 ± 0.8 kcal/mol, activation energy 20.6 ± 0.9 kcal/mol  (addition)
* OCON=C=NCC(F)C1=NN1, ΔE -12.0 ± 0.8 kcal/mol, activation energy 35.5 ± 0.9 kcal/mol  (addition)
* CC(F)(N=C=NOCO)C1=NN1, ΔE -15.1 ± 0.9 kcal/mol, activation energy 37.3 ± 0.9 kcal/mol  (addition)
BrC12NCCN1N2
* BrNC1=NCCN1, ΔE -21.2 ± 0.5 kcal/mol, activation energy 36.2 ± 2.2 kcal/mol
* BrC1=[NH+][N-]CCN1, ΔE +7.1 ± 0.5 kcal/mol, activation energy 36.9 ± 0.6 kcal/mol  (ring opening)
* NC1(Br)N=CCN1, ΔE -38.3 ± 0.5 kcal/mol, activation energy 53.3 ± 0.5 kcal/mol
* NN1CCN=C1Br, ΔE -13.6 ± 0.5 kcal/mol, activation energy 64.4 ± 0.5 kcal/mol
C/N=C1/CCCOCO1
* C=NC(=O)CCCOC, ΔE +6.7 ± 0.6 kcal/mol, activation energy 59.4 ± 0.6 kcal/mol
* CNC1=CCCOCO1, ΔE +7.6 ± 0.6 kcal/mol, activation energy 62.0 ± 0.6 kcal/mol  ([1,3] hydrogen shift)
* CN=C=CCCOCO, ΔE +27.2 ± 0.6 kcal/mol, activation energy 64.8 ± 0.6 kcal/mol
* C/N=C/CCCOC=O, ΔE -5.6 ± 0.6 kcal/mol, activation energy 71.2 ± 0.6 kcal/mol
* C=O.CN1CCCC1=O, ΔE -6.0 ± 0.6 kcal/mol, activation energy 86.8 ± 0.8 kcal/mol  (loss of formaldehyde)
* C/N=C1/CC(C)OCO1, ΔE -3.6 ± 0.6 kcal/mol, activation energy 94.2 ± 0.6 kcal/mol